Ring closure (ring of 5): 6 computed examples (gas phase, no zero-point energy; ±3 kJ/mol)

barrier, reaction energy in kJ/mol
- [N-]=[N+]=NC(=O)CC1CC1 → C1CC1Cc1nnno1: 74, 52
- C=CCCC(=O)N=[N+]=[N-] → C=CCCc1nnno1: 77, 55
- [N-]=[N+]=NC(=O)CF → FCc1nnno1: 81, 62
- CC(=O)NCC(=O)N=[N+]=[N-] → CC(=O)NCc1nnno1: 83, 63
- CC(=O)OCC(=O)N=[N+]=[N-] → CC(=O)OCc1nnno1: 89, 67
- C=CN1CS[SiH](C)OC1=C=O → C[SiH]1OC2=C([O-])CC=[N+]2CS1: 183, -57